Computed reactions, easiest found (gas phase, electronic energies; products apart; closed-shell steps only)

reaction, reaction energy, barrier (kJ/mol)
CC1(C)CCCC1(O)C(=O)Br>>Br.CC1(C)CCCC1=O.[C-]#[O+]  62 ± 3  125 ± 3
CC1(C)CCCC1(O)C(=O)Br>>CC1(C)CCC[C@]12O[C@@]2(O)Br  99 ± 3  258 ± 3
CC1(C)CCCC1(O)C(=O)Br>>CC(C)CCCC(=O)C(=O)Br  47 ± 3  373 ± 3
CC1(F)ONCCS1>>CC1=[S+]CC[N-]O1.F  197 ± 2  184 ± 2
CC1(F)ONCCS1>>C=C1ONCCS1.F  94 ± 2  200 ± 2
CC1(F)ONCCS1>>C=N.C=S.CC(=O)F  28 ± 3  215 ± 9
CC1(F)ONCCS1>>CC1(F)SCC[NH+]1[O-]  67 ± 2  254 ± 9
CC1(F)ONCCS1>>CC(O)(F)SCC=N  -133 ± 2  270 ± 2
CC1(F)ONCCS1>>C=C(F)ONCCS  102 ± 2  311 ± 2
CC1(F)ONCCS1>>CC(=S)ONCCF  43 ± 2  335 ± 2
CC1(F)ONCCS1>>C=CNOC(C)(F)S  76 ± 2  335 ± 9
CC1(F)ONCCS1>>C=NOC(C)(F)[SH+][CH2-]  282 ± 2  375 ± 2
COC#CC1=CC(C)(C)O1>>COC#CC(=O)C=C(C)C  -94 ± 2  114 ± 2
COC#CC1=CC(C)(C)O1>>C#CC#COC.CC(C)=O  53 ± 2  291 ± 2
COC#CC1=CC(C)(C)O1>>COC=C=C1O[C@]2(C)C[C@H]12  14 ± 2  342 ± 3